[4+2] cycloaddition, calculated (electronic energies, gas phase; relative to separate molecules; closed-shell steps only)

barrier, reaction energy in kJ/mol
C=C=CC#CO.N=C1C=CC1Br>>C=C1C=C=C(O)[C@@H]2[C@H]1C(=N)[C@@H]2Br  67 ± 4  -206 ± 4
O=c1o[nH]cc1F.OC(=S)N=S>>O=C1ON[C@@H]2SN=C(O)S[C@]12F  27 ± 9  -198 ± 9
C/C=N\C=N\N.NC(O)=C=C=S>>CC1N=CN(N)/C(=C(\N)O)C1=S  122 ± 4  -227 ± 4
O=c1o[nH]cc1F.OC(=S)N=S>>OC1=NSOC2(ONC=C2F)S1  15 ± 9  -51 ± 9
C#CN=C=C=O.CC1(C=O)CN1>>C[C@@]1([C@H]2C=C=NC(=C=O)O2)CN1  83 ± 4  -105 ± 4
C/N=C(/F)C#N.NC1OC=CO1>>CN1C(F)=C=N[C@@H]2O[C@H](N)O[C@@H]21  234 ± 4  72 ± 4
C=N/C(O)=N/C.O=CC1=CCS1>>CN1C(O)=NC[C@@]2(C=O)SC[C@@H]12  75 ± 4  -197 ± 4
CC(=S)N=S.NN/C(F)=C/S>>CC1=NS[C@@](F)(NN)[C@H](S)S1  -2 ± 9  -231 ± 9
C=N/C(O)=N/C.O=CC1=CCS1>>CN1C(O)=NC[C@@H]2CS[C@@]21C=O  47 ± 4  -195 ± 4
C[C@@H]1[C@H]2C(=S)[C@@H]12.Cc1occc1F>>C[C@@H]1[C@@H]2[C@H]1[C@@]21S[C@@H]2C=C(F)[C@@]1(C)O2  67 ± 4  -47 ± 4
C=C1CC1(Cl)Cl.C=NC(=S)Cl>>ClC1=NCC2(CS1)CC2(Cl)Cl  45 ± 3  -238 ± 3
C=NC(C)=C=S.S=c1cc[nH]s1>>CC1=NC[C@@H]2C(=S)SN[C@@H]2C1=S  88 ± 4  -173 ± 4